Addition, calculated reaction energy and barrier (gas phase, electronic energies; relative to separate molecules; closed-shell steps only)

(reaction energy, barrier; kJ/mol)
C=[O+][O-].CS(=O)(=O)OCN → C=S(=O)(OCN)OCOO: -4 ± 3, 48 ± 3
C=[O+][O-].CC(=O)NCOS(C)(=O)=O → C=S(=O)(OCNC(C)=O)OCOO: 6 ± 4, 62 ± 4
ClCS[SiH2]Cl.N=C=NCCF → N=CN(CCF)[SiH](Cl)SCCl: -187 ± 3, 115 ± 3
C=C=CCS.C=N/C(Cl)=C\F → C#CC(CS)CN/C(Cl)=C\F: -99 ± 3, 121 ± 3
CC(=O)COS(C)(=O)=O.N → CC(N)(O)COS(C)(=O)=O: -44 ± 3, 137 ± 3
BO.COCOS(C)(=O)=O → COCO[SH](C)(=O)OBO: 29 ± 3, 143 ± 3
C=P.CS(=O)(=O)OCC(=O)O → CPOC(=O)COS(C)(=O)=O: -140 ± 3, 143 ± 3
NCC1=CCO1.OCOC=S → NCC1(OCOC=S)CCO1: -94 ± 3, 148 ± 3
C#C/N=C(/C)F.O[C@H]1C[C@@H]1S → C[C-](F)[N+]#CCS[C@H]1C[C@@H]1O: -18 ± 3, 155 ± 9
CCO.COS(C)(=O)=O → CCOS(C)(=O)(O)OC: 152 ± 3, 173 ± 3
N=C(O)C=O.NC1CC=NC1 → N[C@H]1C=CN([C@](N)(O)C=O)C1: -22 ± 3, 177 ± 3
C=CO.CS(=O)(=O)OCc1ccc(N)cc1 → CS(=O)(O)(CC=O)OCc1ccc(N)cc1: 173 ± 5, 191 ± 5
CS(=O)(=O)COS(C)(=O)=O.NO → CS(=O)(=O)COS(C)(=O)(O)ON: 141 ± 4, 195 ± 4
C/C(O)=N\F.N#CC1=CCO1 → C=C(O)N(F)[C@H]1CO[C@@H]1C#N: -28 ± 3, 196 ± 3
CP1SC1C#N.OC[SiH2]O → CP1SC1C(=N)O[SiH2]CO: -52 ± 3, 199 ± 3
C#CC(F)SC.C=NOSCO → C=NOSCOC(=C)C(F)SC: -132 ± 4, 203 ± 4
COS(C)(=O)=O.O=COO → C=S(=O)(OC)OC(O)OO: 197 ± 3, 212 ± 3
CC(=O)OCOS(C)(=O)=O.NO → CC(=O)OCOS(C)(=O)(O)NO: 179 ± 4, 216 ± 4
C=P.CS(=O)(=O)OCC(=O)O → C=S(=O)(OCP)OCC(=O)O: 149 ± 3, 239 ± 3
C#CC(=N)SBr.CO[C@H]1S[C@@H]1N → NC(=C=CCO[C@H]1S[C@@H]1N)SBr: -90 ± 4, 275 ± 4
COS(C)(=O)=O.c1cc[nH]c1 → C=S(=O)(OC)OC1C=CNC1: 236 ± 3, 277 ± 3
COS(C)(=O)=O.O=CO → COS(=O)(=O)CC(O)O: 0 ± 3, 297 ± 3
CS(=O)(=O)OCc1ccco1.S → CS(O)(OS)OCc1ccco1: 199 ± 4, 317 ± 4
CS(=O)(=O)OCF.[SiH4] → CS(=O)(O)([SiH3])OCF: 224 ± 2, 319 ± 3
CS.CS(=O)(=O)OCCl → CS(=O)(O)(CS)OCCl: 219 ± 3, 341 ± 3